[1,5] shift of a group, calculated reaction energy and barrier (gas phase, electronic energies; closed-shell steps only)

reaction energy, barrier in eV
PC(=S)C1=C(CBr)C1 → C=C1C/C1=C(\P)SBr: -0.04 ± 0.03, 1.20 ± 0.03
CN(C)C1=NN=C(S)C(F)C1 → CN(C)C1(F)CC=C(S)N=N1: +0.53 ± 0.04, 1.93 ± 0.03
C=N/C(C)=C(\NCC)C(C)N → CCC/N=C(/C)C(=N)C(C)N: -0.41 ± 0.03, 2.84 ± 0.03
CCc1c(C)c(C)cn1C → CCC1(C)N=CC(C)=C1C: +0.16 ± 0.03, 2.68 ± 0.03
O=C(O)CC1([N+](=O)[O-])C=CC=[O+]1 → O=C(O)CC1=[O+]C=CC1[N+](=O)[O-]: +0.27 ± 0.04, 0.58 ± 0.04
OC[N+]#CCC1=CC1 → C=C1[CH+]N(CO)[C]C1: -0.02 ± 0.09, 1.88 ± 0.02